Isomers by computed energy, eV (gas phase, no zero-point energy; best shapes found; ±0.03 eV)

| isomer | energy |
|---|---|
| CC1=N[C@H](N)[C@@](C)(C=O)C1 | 0.00 |
| CC(=C=O)CC(C)/N=C/N | 0.70 |
| CC(=C=O)CC(C)NC=N | 0.78 |

| isomer | energy |
|---|---|
| CC/C(Cl)=C/C(C)=S | 0.00 |
| CCC(Cl)=C=C(C)S | 0.74 |
| CCC#CC(C)(S)Cl | 0.93 |

| isomer | energy |
|---|---|
| CCC1=NCCC1(C)O | 0.00 |
| C/C=C1/NCCC1(C)O | 0.34 |
| C/C=C(/NCC)C(C)=O | 0.46 |
| CC[C@]12NCC[C@@]1(C)O2 | 0.53 |

| isomer | energy |
|---|---|
| N=C1C=CC(O)CC1 | 0.00 |
| NC1=C[C@H]2O[C@H]2CC1 | 0.58 |
| NC1=C=CC(O)CC1 | 1.81 |

| isomer | energy |
|---|---|
| C[C@H]1NC(=O)[C@@](C)(F)[C@H]1C | 0.00 |
| C[C@H]1N=C(O)[C@@](C)(F)[C@H]1C | 0.51 |
| C=C[C@H](C)[C@](C)(F)C(N)=O | 0.55 |
| C=C[C@H](C)[C@](C)(F)C(=N)O | 1.13 |

| isomer | energy |
|---|---|
| C=N[SiH](/N=C\C)OC | 0.00 |
| C=N[SiH](C)O/N=C\C | 1.34 |
| C=CN1CN[SiH](C)O1 | 1.39 |
| CCN1CN=[Si](C)O1 | 2.42 |
| C=N[Si-](C)O/[NH+]=C\C | 3.52 |